Computed reactions, easiest found (gas phase, electronic energies; reactants and products apart; closed-shell steps only; from a machine-learned potential)

product, barrier, reaction energy (kcal/mol)

From C=CCC(=C)C(=O)C(C)C
C=C1CC(C)OC1=C(C)C	52.8 ± 0.5	-3.8 ± 0.4
C=CCC(=C)C(O)=C(C)C	72.6 ± 0.4	11.0 ± 0.4  ([1,3] hydrogen shift)
CC(C)C1=C2CCC(C2)O1	78.7 ± 0.4	40.4 ± 0.4
C=C1CC=CC1(O)C(C)C	79.6 ± 2.0	-4.8 ± 0.4

---

From CO.N=CC[SiH3]
CO[SiH2]CC=N.[H][H]	32.9 ± 0.4	-19.2 ± 0.4
CC=N.CO[SiH3]	40.0 ± 0.4	-22.3 ± 0.4
C=O.N=CC[SiH3].[H][H]	60.8 ± 0.4	29.2 ± 0.4  (loss of hydrogen)

---

From CCOP(N)CO
CCO.N=PCO	54.2 ± 0.5	42.5 ± 0.5  (loss of ethanol)
CCO.N/P=C\O	67.5 ± 0.5	35.5 ± 0.5  (loss of ethanol)
C=C.NP(O)CO	69.5 ± 0.5	19.9 ± 0.5  (loss of ethylene)
CCOP(O)CN	74.4 ± 0.6	-11.2 ± 0.5
CCOP=N.CO	85.9 ± 0.5	20.3 ± 0.5  (loss of methanol)

---

From CC(=N)C#N.F
CC(N)(F)C#N	37.0 ± 0.4	-12.3 ± 0.4  (addition)
CC(=N)C(=N)F	46.4 ± 0.4	-6.5 ± 0.4  (addition)
CC(=N)/C=N/F	91.5 ± 0.4	39.3 ± 0.4  (addition)

---

From O=c1cc([SiH3])oc2ccccc12
O=C1C=C[SiH2]Oc2ccccc21	78.1 ± 0.8	-22.2 ± 0.8

---

From O=c1cc([N+](=O)[O-])oc2ccccc12
O=NOc1cc(=O)c2ccccc2o1	55.8 ± 1.0	-7.7 ± 1.0  ([1,2] shift of a group)
O=C=CC(=O)c1ccccc1ON=O	100.3 ± 1.0	8.6 ± 1.0
O=C=CC1([N+](=O)[O-])OC2=CC=CC=C21	102.0 ± 1.0	47.2 ± 1.0  ([1,3] shift of a group)
C#COc1ccccc1C(=O)ON=O	104.6 ± 1.0	45.9 ± 1.0